Substituent effects on [R]c1ccon1 ([1,3] shift of a group), calculated (gas phase, electronic energies; closed-shell steps only; lowest routes found)

R = carbamoyl: NC(=O)c1ccon1 → NC(=O)C1=NC1C=O

barrier, reaction energy (kcal/mol)
- methoxy  54.0 ± 2.1  +14.5 ± 0.5
- mercapto  55.0 ± 2.1  +13.5 ± 0.4
- fluoro  55.1 ± 2.0  +18.7 ± 0.4
- nitro  55.2 ± 2.1  +24.5 ± 0.6
- methyl  55.9 ± 2.0  +15.2 ± 0.5
- propynyl  57.6 ± 2.1  +16.2 ± 0.6
- hydroxy  58.9 ± 2.0  +15.9 ± 0.4
- carbamoyl  63.1 ± 2.1  +22.8 ± 0.6